Lowest calculated barriers found (gas phase, no zero-point energy; relative to separate molecules; products apart, ions in contact)

CN1OC=C1O.NC1CC=NC1
* CN1O[C@@H]([C@H]2C[C@H](N)CN2)C1=O, Ea = 0 ± 1 kcal/mol   reaction energy -48 ± 1 kcal/mol  (addition)

* * *

C[SiH2][C@@](N)(Cl)[C@](C)(O)F
* C[SiH2]C(=[NH2+])C(C)(O)F.[Cl-], Ea = 20 ± 1 kcal/mol   reaction energy 15 ± 1 kcal/mol  (dissociation)
* C[SiH2]C(=N)C(C)(O)F.Cl, Ea = 24 ± 1 kcal/mol   reaction energy 19 ± 1 kcal/mol  (loss of hydrogen chloride)
* C[C@@](O)(F)[C@](C)(N)[SiH2]Cl, Ea = 31 ± 1 kcal/mol   reaction energy -25 ± 1 kcal/mol
* C[SiH2]C(N)(Cl)C(C)=O.F, Ea = 44 ± 1 kcal/mol   reaction energy 14 ± 1 kcal/mol  (loss of hydrogen fluoride)
* C/C(F)=C(\N)Cl.C[SiH2]O, Ea = 51 ± 1 kcal/mol   reaction energy 4 ± 1 kcal/mol
* C=C(F)C(N)(Cl)[SiH2]C.O, Ea = 83 ± 1 kcal/mol   reaction energy 32 ± 1 kcal/mol  (loss of water)

* * *

O/C=N/O[SiH]1CCC1
* O=CNO[SiH]1CCC1, Ea = 44 ± 1 kcal/mol   reaction energy -2 ± 1 kcal/mol  ([1,3] hydrogen shift)
* O/C=N/[SiH]1CCCO1, Ea = 51 ± 2 kcal/mol   reaction energy -66 ± 1 kcal/mol
* N#CO.O[SiH]1CCC1, Ea = 66 ± 1 kcal/mol   reaction energy -18 ± 1 kcal/mol

* * *

C1=NC2=COC(O1)O2
* O=CN=C=COC=O, Ea = 10 ± 1 kcal/mol   reaction energy -34 ± 1 kcal/mol
* O=COC=[N+]=C=C[O-], Ea = 16 ± 1 kcal/mol   reaction energy -10 ± 1 kcal/mol